Calculated reactions, lowest barriers found (gas phase, electronic energies; relative to separate molecules; closed-shell steps only; ±0.8 kcal/mol)

COC#CO.COOP(C)N

| product | reaction energy (kcal/mol) | barrier (kcal/mol) |
|---|---|---|
| COOP(C)NC([C]O)OC | -7.3 | 56.3 |